Computed reactions, easiest found (gas phase, electronic energies; products apart)

product, barrier, reaction energy (kJ/mol)

**CCC(=C=O)SCO**
CCC1=C(O)OCS1	194 ± 2	-24 ± 2
C=O.CCC(=S)C=O	202 ± 3	+70 ± 2  (loss of formaldehyde)
C=O.CCC(S)=C=O	229 ± 2	+83 ± 2  (loss of formaldehyde)
CCC(=S)C(=O)CO	262 ± 9	-32 ± 2  ([1,3] shift of a group)